Computed reactions, easiest found (electronic energies, gas phase; relative to separate molecules; products apart, ions in contact; closed-shell steps only; machine-learned potential)

C1=NCCC1
- C1=[NH+][CH-]CC1: ΔE = +38 ± 1 kcal/mol, barrier 76 ± 1 kcal/mol
- [C]1CCCN1: ΔE = +33 ± 1 kcal/mol, barrier 77 ± 1 kcal/mol
- [C-]#[N+]CCC: ΔE = +15 ± 1 kcal/mol, barrier 79 ± 1 kcal/mol
- C=CCN=C: ΔE = +24 ± 1 kcal/mol, barrier 89 ± 1 kcal/mol
- C=C/N=C\C: ΔE = +18 ± 1 kcal/mol, barrier 90 ± 1 kcal/mol
- C=N/C=C\C: ΔE = +18 ± 1 kcal/mol, barrier 92 ± 1 kcal/mol

C=C1C(CF)COP1N
- C=C(P=N)C(CO)CF: ΔE = +35 ± 1 kcal/mol, barrier 53 ± 1 kcal/mol
- C=C1COP(N)C1=C.F: ΔE = +12 ± 1 kcal/mol, barrier 64 ± 1 kcal/mol
- C=C(PN)C(C=O)CF: ΔE = +29 ± 1 kcal/mol, barrier 69 ± 1 kcal/mol
- C=CC(CF)COP=N: ΔE = +16 ± 1 kcal/mol, barrier 74 ± 1 kcal/mol
- NP1OC[C@@H]2C[C@@]21CF: ΔE = +3 ± 1 kcal/mol, barrier 77 ± 1 kcal/mol
- C=C(CF)C(=C)P(N)O: ΔE = +9 ± 1 kcal/mol, barrier 78 ± 1 kcal/mol
- C/C(=P\N)C(C=O)CF: ΔE = +24 ± 1 kcal/mol, barrier 88 ± 1 kcal/mol

CC/C=C(/C)[BH2-]N1SN=C2C1=[NH+]N2Cl
- CC/C=C(/C)[BH2-]N1[S+]=N/C(=N\Cl)C1=N: ΔE = -31 ± 1 kcal/mol, barrier 11 ± 1 kcal/mol
- CC/C=C(/C)[BH2-][N+]#CNN(Cl)C#[N+][S-]: ΔE = +23 ± 1 kcal/mol, barrier 41 ± 2 kcal/mol
- CC/C=C(/C)[BH2-]N1SN=C2N=[NH+]C21Cl: ΔE = +3 ± 1 kcal/mol, barrier 43 ± 2 kcal/mol

O=C=NCC1CC1.[CH2-][S+](C)C
- C[S+](C)C.[O-]C1=NC[C@@H]2C[C@H]12: ΔE = -22 ± 1 kcal/mol, barrier 38 ± 1 kcal/mol

C=N[C@@](O)(C[C@H](C)O)NP
- C=N.CC(O)C/C(O)=N/P: ΔE = +11 ± 1 kcal/mol, barrier 46 ± 1 kcal/mol

CSC(=O)CO.OCN=C1CC1
- CS/C(=C/O)OC1(NCO)CC1: ΔE = -9 ± 1 kcal/mol, barrier 28 ± 1 kcal/mol

CCNC1=C2CC2N=C1F
- C=C1C=NC(F)=C1NCC: ΔE = -32 ± 1 kcal/mol, barrier 8 ± 1 kcal/mol
- CCNC1=C(F)N=C2CC21: ΔE = +3 ± 1 kcal/mol, barrier 43 ± 1 kcal/mol

COC[CH+]C1CC1
- C/[O+]=C/CC1CC1: ΔE = -11 ± 1 kcal/mol, barrier 12 ± 1 kcal/mol
- C[O+]1CC=CCC1: ΔE = -23 ± 1 kcal/mol, barrier 20 ± 1 kcal/mol
- C=[O+]CCC1CC1: ΔE = 0 ± 1 kcal/mol, barrier 28 ± 1 kcal/mol

C/N=C1/OCCCS1
- C=CCSC(=O)NC: ΔE = -12 ± 1 kcal/mol, barrier 62 ± 1 kcal/mol
- C=NC(=S)OCCC: ΔE = +6 ± 1 kcal/mol, barrier 88 ± 1 kcal/mol

O=CC1CNO1.SC1=CNO1
- O[C@@H]([C@@H]1CNO1)[C@H]1NOC1=S: ΔE = -40 ± 1 kcal/mol, barrier 9 ± 1 kcal/mol
- S[C@@H]1ON[C@H]1O/C=C1/CNO1: ΔE = -12 ± 1 kcal/mol, barrier 37 ± 1 kcal/mol

FCOC1CCCN1
- C1=NCCC1.OCF: ΔE = +15 ± 1 kcal/mol, barrier 40 ± 1 kcal/mol
- FCOC1C[CH-]C[NH2+]1: ΔE = +78 ± 1 kcal/mol, barrier 82 ± 1 kcal/mol
- CCC/N=C/OCF: ΔE = +6 ± 1 kcal/mol, barrier 98 ± 2 kcal/mol
- CCC/N=C\OCF: ΔE = +9 ± 1 kcal/mol, barrier 106 ± 1 kcal/mol
- C=NC(CC)OCF: ΔE = +14 ± 1 kcal/mol, barrier 109 ± 1 kcal/mol
- O=CNCCCCF: ΔE = -12 ± 1 kcal/mol, barrier 122 ± 2 kcal/mol

CO[C@@]1(O)[C@H](C)N1Cl
- COC(=O)C(C)NCl: ΔE = -36 ± 1 kcal/mol, barrier 26 ± 1 kcal/mol
- COC(=O)C(C)=N.Cl: ΔE = -49 ± 1 kcal/mol, barrier 39 ± 2 kcal/mol
- CC1C(=O)N1Cl.CO: ΔE = +20 ± 1 kcal/mol, barrier 46 ± 1 kcal/mol